Computed reactions, easiest found (gas phase, electronic energies; relative to separate molecules; products apart, ions in contact; closed-shell steps only; machine-learned potential)

**C#CCNC=S.COC1BN1C**

| product | barrier (kcal/mol) | reaction energy (kcal/mol) | kind |
|---|---|---|---|
| C#CCNC(=S)BN(C)COC | 41 ± 1 | -51 ± 1 |  |

**C#CC(O)PS.C/C(F)=C(\C)S**

| product | barrier (kcal/mol) | reaction energy (kcal/mol) | kind |
|---|---|---|---|
| C=C([C@@H](O)PS)[C@@](C)(F)C(C)=S | 30 ± 1 | -40 ± 1 | addition |
| C=C(F)[C@@](C)(S)/C=C/[C@@H](O)PS | 36 ± 1 | -34 ± 1 | addition |
| C=C(S/C(C)=C(/C)F)C(O)PS | 55 ± 2 | -39 ± 1 | addition |
| C#C[C@@H](O)[C@@](C)(F)C(C)=[SH+].[PH-]S | 59 ± 2 | +34 ± 2 | substitution at carbon |

**C=C=NC#CC(O)F**

| product | barrier (kcal/mol) | reaction energy (kcal/mol) | kind |
|---|---|---|---|
| C=C=NC#CC=O.F | 44 ± 1 | +8 ± 1 | loss of hydrogen fluoride |
| C=C(O)N=C=C=CF | 65 ± 1 | -7 ± 1 | [1,5] shift of a group |
| C=CN=C=C=C(O)F | 69 ± 1 | -12 ± 1 | [1,5] hydrogen shift |
| C#CN=C=CC(O)F | 70 ± 1 | 0 ± 1 | [1,5] hydrogen shift |
| C#CN=C=C.O=CF | 75 ± 1 | +6 ± 1 |  |

**ClC1C=CO1**

| product | barrier (kcal/mol) | reaction energy (kcal/mol) | kind |
|---|---|---|---|
| O=C/C=C/Cl | 21 ± 1 | -27 ± 1 | ring opening |
| ClC1=[O+][CH-]C1 | 65 ± 1 | +41 ± 1 | [1,2] hydrogen shift |
| C#C.O=CCl | 69 ± 1 | +9 ± 1 | retro-[2+2] cycloaddition |
| Cl[C@@H]1[C@H]2O[C@@H]12 | 73 ± 1 | +32 ± 1 |  |

**ClC1=CCN=N1**

| product | barrier (kcal/mol) | reaction energy (kcal/mol) | kind |
|---|---|---|---|
| ClC1=NN=CC1 | 27 ± 1 | -6 ± 1 | [1,5] hydrogen shift |
| Clc1cc[nH]n1 | 27 ± 1 | -27 ± 1 | [1,5] hydrogen shift |

**CNCP(C)O**

| product | barrier (kcal/mol) | reaction energy (kcal/mol) | kind |
|---|---|---|---|
| CN1C[PH]1(C)O | 61 ± 1 | +31 ± 1 |  |
| C=PCNC.O | 64 ± 1 | +41 ± 1 | loss of water |
| C.CNCP=O | 73 ± 1 | +21 ± 1 | loss of methane |
| CNC.CP=O | 73 ± 1 | +23 ± 1 | loss of dimethylamine |

**C[C@@H](F)[C@@H]1COCO1**

| product | barrier (kcal/mol) | reaction energy (kcal/mol) | kind |
|---|---|---|---|
| C=CC1COCO1.F | 62 ± 1 | +18 ± 1 | loss of hydrogen fluoride |
| C/C=C1/COCO1.F | 67 ± 1 | +12 ± 1 | loss of hydrogen fluoride |
| C[C@@H]1OCOC[C@H]1F | 70 ± 1 | -3 ± 1 |  |
| C/C(F)=C/COCO | 76 ± 1 | +8 ± 1 |  |
| CC(F)/C=C/OCO | 84 ± 1 | +8 ± 1 |  |
| C=O.CC(=O)C(C)F | 85 ± 1 | +10 ± 1 | loss of formaldehyde |
| C=C(OCO)C(C)F | 86 ± 1 | +6 ± 1 |  |
| CC(F)CCOC=O | 88 ± 2 | -18 ± 1 |  |
| COCC(=O)C(C)F | 90 ± 2 | +5 ± 1 |  |
| CO[C@@H](C=O)[C@@H](C)F | 91 ± 2 | +7 ± 1 |  |

**Cl[C@@H]1OC2=C[C@@H]1C2**

| product | barrier (kcal/mol) | reaction energy (kcal/mol) | kind |
|---|---|---|---|
| C=C1C=CC(Cl)O1 | 12 ± 2 | -103 ± 2 | ring opening |
| C1=C2CC12.O=CCl | 25 ± 2 | -17 ± 2 |  |

**BC1=CC1(CN)CO**

| product | barrier (kcal/mol) | reaction energy (kcal/mol) | kind |
|---|---|---|---|
| B[C@@H]1[C@H]2NC[C@@]12CO | 45 ± 1 | -10 ± 1 |  |
| BC1=C(CN)C1.C=O | 48 ± 1 | +19 ± 1 | loss of formaldehyde |
| BC1C=C1CN.C=O | 52 ± 1 | +24 ± 1 | loss of formaldehyde |

**N#CSC1(O)OC(Cl)=NCP1**

| product | barrier (kcal/mol) | reaction energy (kcal/mol) | kind |
|---|---|---|---|
| N=C=S.O=C1OC(Cl)=NCP1 | 17 ± 1 | -4 ± 1 |  |
| N#CSC(=O)PCNC(=O)Cl | 29 ± 1 | -23 ± 1 |  |
| N#CS.O=C1OC(Cl)=NCP1 | 32 ± 1 | +4 ± 1 |  |
| N#CS/C(O)=P\CNC(=O)Cl | 52 ± 1 | -8 ± 1 |  |

**CC1OCC/C1=C\Cl**

| product | barrier (kcal/mol) | reaction energy (kcal/mol) | kind |
|---|---|---|---|
| C=C/C(=C/Cl)CCO | 69 ± 1 | +9 ± 1 |  |
| C/C=C(/CCl)CC=O | 77 ± 2 | 0 ± 1 |  |
| C/C=C(\CCl)CC=O | 77 ± 2 | 0 ± 1 |  |
| C=C/C(=C\Cl)C(C)O | 80 ± 1 | +9 ± 1 |  |
| ClC[C@@]12CCO[C@@H]1C2 | 84 ± 2 | +10 ± 1 |  |
| CC/C(=C\Cl)C(C)=O | 89 ± 2 | -8 ± 1 |  |
| CC1C=C(Cl)CCO1 | 92 ± 1 | -4 ± 1 |  |

**C[C@@H](O)[C@@]1(O)N[Si@]1(C)CO**

| product | barrier (kcal/mol) | reaction energy (kcal/mol) | kind |
|---|---|---|---|
| C[C@@H](O)C(=O)[Si@](C)(N)CO | 33 ± 1 | -32 ± 1 |  |
| CC(O)/C(O)=[NH+]/[Si-](C)CO | 46 ± 2 | +4 ± 1 | ring opening |